[R]CS with formonitrile oxide (addition): calculated barriers for 8 substituents R (gas phase, no zero-point energy; relative to separate molecules; closed-shell steps only; lowest routes found)

R = trifluoromethoxy: C#[N+][O-].FC(F)(F)OCS → O/N=C\C(S)OC(F)(F)F

| R | barrier (kcal/mol) | reaction energy (kcal/mol) |
|---|---|---|
| 2-hydroxyethyl | 49 ± 1 | -31 ± 1 |
| methyl | 48 ± 1 | -34 ± 1 |
| isopropenyl | 57 ± 2 | -32 ± 1 |
| mercapto | 49 ± 1 | -32 ± 1 |
| H | 48 ± 1 | -33 ± 1 |
| dimethylamino | 47 ± 1 | -32 ± 1 |
| trifluoromethoxy | 50 ± 1 | -31 ± 1 |
| aminomethyl | 47 ± 1 | -33 ± 1 |